Isomers, calculated energies in eV (gas phase, no zero-point energy; best shapes found; ±0.02 eV)

C=C=C(C)O[SiH2]SC  0.00
C=C(O)C(=C)[SiH2]SC  0.39
CS/[SiH]=C(\C)C(C)=O  0.44
CS[SiH2]C1(C)CC1=O  0.80
C=C(O)/C(C)=[SiH]\SC  1.04
C=C1O[SiH2][S+](C)[C-]1C  1.10
C=C1OC1(C)[SiH2]SC  1.28

C=C1CSCC(C)(C)C1(C)C  0.00
C=C(CSC=C(C)C)C(C)C  0.63
C=C(C)CSCC(C)=C(C)C  0.67
C=C(C)C(C)(C)C(C)(C)C=S  0.91

CC=C1SCCS1  0.00
CC#CSCCS  1.43
CC1[C]SCCS1  1.98

C/C(O)=C(\C)C(=O)S  0.00
CC(=O)C(C)C(=O)S  0.09
CC(=O)C(C)C(O)=S  0.18
C=C1O[C@](O)(S)[C@H]1C  1.43

C/N=C1\CSC(C)(O)C1(C)C  0.00
C/N=C(\CSC(C)=O)C(C)C  0.13
C/N=C(\CS)C(C)(C)C(C)=O  0.39
CNC1(C(C)(C)C(C)=O)CS1  0.43

CC1(C)OCCC1=S  0.00
CC1(C)OCC=C1S  0.16
C=C(C)C(=S)CCO  0.52
CC1(C)[OH+]CC=C1[S-]  2.12